Isomers by computed energy, kcal/mol (gas phase, electronic energies; best shapes found; from a machine-learned potential, ±0.6 kcal/mol)

isomer,energy
C=CC1=C(C)C(=O)N1C,0.0
C=C/C(=N/C)C(C)=C=O,1.3
C#C/C(NC)=C(/C)C=O,9.8
C=C=C(NC)C(C)=C=O,17.4
C#CC1(NC)C(C)=C1O,58.4

---

isomer,energy
C/C(N)=C\C(=O)CCN,0.0
CC(=N)/C=C(\O)CCN,6.8
C=C(N)/C=C(\O)CCN,10.3
NCCC(=O)[C@H]1C[C@@H]1N,15.5

---

isomer,energy
OO[N-][N+]1=NSC1,0.0
[O-]O/N=[N+]1\CSN1,19.1
C1SNN1N1OO1,38.2

---

isomer,energy
CC(=P)C(C=S)CO,0.0
CC(=P)OC/C=C/S,1.6
C=C(P)C(C=S)CO,3.4
C=C(P)OC/C=C/S,8.0
C[C@]1(P)OC[C@@H]1C=S,8.9